Calculated relative energies of isomers, kJ/mol (gas phase, no zero-point energy; best shapes found; ±3 kJ/mol)

| isomer | energy |
|---|---|
| C[C@@H]1C[C@@H](O)NO[C@H]1N | 0 |
| CC(C)C(N)ONC=O | 4 |
| C[C@@H](C=N)C[C@@H](O)NO | 47 |
| CCCC(O)NOC=N | 49 |